Calculated reactions, lowest barriers found (gas phase, electronic energies; products apart)

# C[BH2-]O[N+](=O)/C=C/C
1. CBO/[N+]([O-])=C\CC; barrier 0.70 ± 0.02 eV; reaction energy -1.80 ± 0.03 eV  ([1,5] hydrogen shift)

---

# C=C(N)C(C)C(=C)O
1. C=C([O-])C(C)C(C)=[NH2+]; barrier 1.29 ± 0.02 eV; reaction energy 1.18 ± 0.02 eV  ([1,5] hydrogen shift)
2. C[C@@H]1C(=N)C[C@@]1(C)O; barrier 2.43 ± 0.02 eV; reaction energy 0.12 ± 0.02 eV
3. C=C1N[C@@](C)(O)[C@@H]1C; barrier 2.60 ± 0.02 eV; reaction energy 0.16 ± 0.02 eV
4. C[C@@H]1[C@]2(N)CC[C@]12O; barrier 2.73 ± 0.02 eV; reaction energy 0.96 ± 0.02 eV
5. C[C@@H]1C(=O)CC[C@@H]1N; barrier 3.12 ± 0.09 eV; reaction energy -0.95 ± 0.02 eV
6. C[C@@H]1C(=N)CC[C@H]1O; barrier 3.50 ± 0.09 eV; reaction energy -0.59 ± 0.02 eV
7. C#CO.C/C=C(/C)N; barrier 3.53 ± 0.02 eV; reaction energy 2.21 ± 0.02 eV

---

# C[C@@H]1SCO[C@@]1(C)N=S
1. C=CSCO/C(C)=N/S; barrier 1.41 ± 0.09 eV; reaction energy -0.15 ± 0.09 eV
2. C/C(=N\S)C(C)SC=O; barrier 1.50 ± 0.09 eV; reaction energy -0.95 ± 0.09 eV

---

# CCC(=C=CN)N=O
1. CC/C(=C/C=N)N=O; barrier 2.07 ± 0.02 eV; reaction energy -0.77 ± 0.02 eV  ([1,3] hydrogen shift)
2. CC/C(C#CN)=[NH+]\[O-]; barrier 2.12 ± 0.03 eV; reaction energy -0.26 ± 0.02 eV  ([1,4] hydrogen shift)
3. CC/C(=C\C=N)N=O; barrier 2.24 ± 0.09 eV; reaction energy -0.77 ± 0.02 eV  ([1,3] hydrogen shift)

---

# C[C@@H](S)[C@@H](Cl)COC(N)N
1. C[C@H](Cl)[C@H](S)COC(N)N; barrier 2.03 ± 0.03 eV; reaction energy -0.03 ± 0.03 eV
2. C[C@@H](S)[C@@H](Cl)COC=N.N; barrier 2.48 ± 0.03 eV; reaction energy 0.35 ± 0.03 eV  (loss of ammonia)
3. CC(S)/C=C\OC(N)N.Cl; barrier 2.76 ± 0.03 eV; reaction energy 0.69 ± 0.03 eV  (loss of hydrogen chloride)
4. C=CC(Cl)COC(N)N.S; barrier 3.14 ± 0.03 eV; reaction energy 1.00 ± 0.03 eV  (loss of hydrogen sulfide)
5. C[C@H](COC(N)N)[C@@H](S)Cl; barrier 4.13 ± 0.09 eV; reaction energy 0.11 ± 0.03 eV

---

# CCCC(=C=NC)C(C)=O
1. CCC/C(C1=NC1)=C(\C)O; barrier 2.15 ± 0.03 eV; reaction energy 0.68 ± 0.03 eV
2. CC/C=C(\C=N\C)C(C)=O; barrier 3.12 ± 0.03 eV; reaction energy -0.14 ± 0.03 eV  ([1,3] hydrogen shift)
3. C=C([O-])C(C#[N+]C)CCC; barrier 3.42 ± 0.03 eV; reaction energy 1.98 ± 0.03 eV  ([1,3] hydrogen shift)

---

# C/C=C(/Br)C(C)SC=C(C)C
1. C/C=C(\Br)C(C)C(C)(C)C=S; barrier 1.15 ± 0.03 eV; reaction energy 0.09 ± 0.03 eV  ([3,3] sigmatropic shift)

---

# C=CNC(C)C#CC=O
1. CC=C=C(C=O)CC=N; barrier 1.43 ± 0.03 eV; reaction energy -0.62 ± 0.03 eV  ([3,3] sigmatropic shift)
2. C[C@@H]1C#C[C@H](O)CC=N1; barrier 2.55 ± 0.03 eV; reaction energy 0.54 ± 0.03 eV
3. C=C=N.CC=C=CC=O; barrier 2.71 ± 0.03 eV; reaction energy 0.68 ± 0.03 eV
4. C/C=N/C(C)C#CC=O; barrier 2.79 ± 0.03 eV; reaction energy -0.24 ± 0.03 eV  ([1,3] hydrogen shift)